Calculated reactions (electronic energies, gas phase; closed-shell steps only; machine-learned potential)

O=C1COC2=C(N=C=C2)O1
- [O-]C1=COC2C=C=[N+]=C2O1: Ea = 57.1 ± 2.1 kcal/mol
- O=C1COC2=C=CN=C2O1: Ea = 60.8 ± 2.1 kcal/mol
- O=C1OC2=NC=C[C@@]23O[C@@H]13: Ea = 72.4 ± 2.1 kcal/mol
- OC1=COC2=C(N=C=C2)O1: Ea = 72.7 ± 2.1 kcal/mol


COc1ccc(CN(C)N=O)cc1
- C=NC.COc1ccc(N=O)cc1: Ea = 76.0 ± 0.9 kcal/mol
- C=C1C=CC(OC)=CC1.C=NN=O: Ea = 83.3 ± 0.9 kcal/mol


C=NNC1OC1=N
- C=N/N=C/C(=N)O: Ea = 10.1 ± 0.5 kcal/mol
- N=C=O.[CH]NN=C: Ea = 20.7 ± 0.5 kcal/mol
- C=N/N=C/C(N)=O: Ea = 20.9 ± 0.5 kcal/mol
- C=NNC=O.[C-]#[NH+]: Ea = 35.2 ± 0.5 kcal/mol
- C=N.N=C=O.[C-]#[NH+]: Ea = 50.9 ± 2.1 kcal/mol


C=C(Cl)N1[C@@H](N)NC[C@@]1(C)N
- CC(=N)CNC(N)/N=C(/C)Cl: Ea = 36.6 ± 0.8 kcal/mol
- C=C(N)CNC(N)/N=C(/C)Cl: Ea = 40.6 ± 0.8 kcal/mol
- C=C(Cl)N(C=N)C(C)(N)CN: Ea = 75.9 ± 0.8 kcal/mol
- C=C(Cl)N(C(C)=N)C(N)NC: Ea = 100.1 ± 0.8 kcal/mol


CN(CCN)N=O
- CN1CCNN1O: Ea = 57.6 ± 0.5 kcal/mol
- C/N=N/O.C=CN: Ea = 60.0 ± 0.5 kcal/mol
- C/N=C\CN.N=O: Ea = 63.8 ± 0.5 kcal/mol
- C=CN(C)N=O.N: Ea = 66.7 ± 0.5 kcal/mol
- C/N=N\O.C=CN: Ea = 71.5 ± 0.5 kcal/mol
- C=NC.NCN=O: Ea = 78.4 ± 0.5 kcal/mol


CBCC1(OF)CC1
- C=C.C=C=O.CBF: Ea = 3.0 ± 0.6 kcal/mol


SC1(S)CC2CSN=C21
- S.S=C1CC2CSN=C12: Ea = 45.9 ± 0.6 kcal/mol
- CC1CSN=C1C(=S)S: Ea = 69.7 ± 0.7 kcal/mol
- SC12CCCSN=C1S2: Ea = 71.6 ± 0.7 kcal/mol
- C=C1CC(S)(S)C1N=S: Ea = 74.5 ± 0.6 kcal/mol


C=C[Si@@](C)(CN)[C@H](O)CC
- C/C=[Si](\C)CN.CCC=O: Ea = 51.1 ± 0.7 kcal/mol
- C=C[C@@H](CC)[Si@](C)(O)CN: Ea = 57.9 ± 0.7 kcal/mol
- CC[C@H]1O[C@H](C)[Si@@]1(C)CN: Ea = 70.0 ± 0.7 kcal/mol
- C=CC[Si@@](C)(N)[C@H](O)CC: Ea = 74.5 ± 0.8 kcal/mol
- C.C=C/[Si](=C\N)C(O)CC: Ea = 100.0 ± 0.7 kcal/mol
- C=[C-][Si@@](C)([NH2+]C)[C@H](O)CC: Ea = 102.7 ± 0.7 kcal/mol


CC1(N)CCCC=C1C(=N)Cl
- C[C@@]12CCC[C@@H]([NH2+]1)/C2=C(/[NH-])Cl: Ea = 65.8 ± 0.8 kcal/mol
- C=C.C=C/C(C(=N)Cl)=C(/C)N: Ea = 71.7 ± 0.8 kcal/mol
- CC(=N)CCC/C=C/C(=N)Cl: Ea = 84.2 ± 2.1 kcal/mol
- N=C(Cl)[C@@]12CCCC[C@]1(N)C2: Ea = 88.0 ± 2.1 kcal/mol


C=C=C(C)[C@@](C)(CC)[C@H](C)S
- C=C=C(C)C(C)CC.CC=S: Ea = 73.8 ± 0.8 kcal/mol
- CC1=CC[C@H](C)[C@@]1(C)[C@H](C)S: Ea = 105.3 ± 0.8 kcal/mol
- CC[C@]1(C)C(C)=CC[C@@]1(C)S: Ea = 110.0 ± 0.8 kcal/mol


CCCSCC(Cl)(Br)CC
- Br.CCCS/C=C(/Cl)CC: Ea = 48.0 ± 0.7 kcal/mol
- CCCSC(Br)(CC)CCl: Ea = 50.7 ± 0.7 kcal/mol
- CCCS/C=C(/Br)CC.Cl: Ea = 52.6 ± 0.7 kcal/mol
- Br.C/C=C(\Cl)CSCCC: Ea = 52.7 ± 0.7 kcal/mol


CN(COc1ccccc1)N=O
- CN(C=O)N=O.c1ccccc1: Ea = 102.6 ± 0.9 kcal/mol